Calculated relative energies of isomers, eV (electronic energies, gas phase; best shapes found; machine-learned potential)

| isomer | energy |
|---|---|
| O=C(Cl)C=C=S | 0.00 |
| O=C=C(Cl)C=S | 0.59 ± 0.02 |
| O=C1S/C1=C/Cl | 0.86 ± 0.02 |
| O=C(Cl)C1=CS1 | 1.56 ± 0.02 |
| [S-]C1=C[O+]=C1Cl | 3.33 ± 0.09 |

| isomer | energy |
|---|---|
| CS[C@@H](F)[C@@H](C)N=N | 0.00 |
| CS/C(F)=C\CNN | 0.39 ± 0.02 |
| CSCN(N)/C=C/F | 0.58 ± 0.02 |
| CS[C@@H](F)[C@H]1CN1N | 0.68 ± 0.02 |
| CSC(F)[C-]1CN1[NH3+] | 3.33 ± 0.02 |
| CS[C@@H](F)[C@H]1[CH-]N1[NH3+] | 3.48 ± 0.02 |

| isomer | energy |
|---|---|
| O=C(F)CCOC(F)F | 0.00 |
| FC1CCOC(F)(F)O1 | 0.01 ± 0.03 |
| O=CCCOC(F)(F)F | 0.32 ± 0.03 |
| O/C=C\COC(F)(F)F | 0.63 ± 0.03 |

| isomer | energy |
|---|---|
| CC1=CCC=CO1 | 0.00 |
| CC#CCCC=O | 0.88 ± 0.01 |
| CC#CC/C=C\O | 1.19 ± 0.01 |
| CC#CC/C=C/O | 1.28 ± 0.01 |
| C=C=C(C)OC=C | 1.73 ± 0.01 |
| CC1=C=CCCO1 | 1.90 ± 0.01 |
| CC1=C=CCC1O | 2.74 ± 0.09 |

| isomer | energy |
|---|---|
| O=C1C[C@@H]2CC[C@H]12 | 0.00 |
| O=CCC1C=CC1 | 0.22 ± 0.01 |
| O=C[C@@H]1[C@H]2CC[C@@H]12 | 0.30 ± 0.01 |
| OC1=C[C@@H]2CC[C@H]12 | 0.60 ± 0.01 |

| isomer | energy |
|---|---|
| N=C1NCC/C1=N/O | 0.00 |
| NC1=C(N=O)CCN1 | 0.46 ± 0.02 |
| N#CNCC/C=N/O | 0.58 ± 0.02 |
| NC1=NCCC1N=O | 0.66 ± 0.02 |
| N=C1NCCC1N=O | 0.76 ± 0.02 |
| N=C=NCC/C=N\O | 0.83 ± 0.02 |
| C1CC2=NONC2N1 | 1.94 ± 0.02 |